Loss of water: 8 computed examples (gas phase, no zero-point energy; products apart; closed-shell steps only; from a machine-learned potential)

(barrier, reaction energy; kcal/mol)
N[C@@H]1NC=N[C@@]1(O)F → NC1N=CN=C1F.O: 67.7 ± 0.6, 24.3 ± 0.6
NCSCC(O)CCO → C=CC(O)CSCN.O: 71.6 ± 0.6, 14.1 ± 0.6
O=C(O)C(CP)NO → O.O=C1ONC1CP: 58.6 ± 0.6, 20.4 ± 0.6
C/C=C(\C)C(C)O → C=C/C(C)=C/C.O: 67.9 ± 0.3, 11.2 ± 0.3
NP[Si@@H]1NP[C@@H](O)S1 → NP[SiH]1NP=CS1.O: 58.0 ± 0.6, 2.9 ± 0.6
C=CC(CO)/N=C\C → C=CC(=C)/N=C\C.O: 69.8 ± 0.6, 6.3 ± 0.6
C[C@@H](O)N(C)[Si@H](O)F → C=CN(C)[SiH](O)F.O: 61.7 ± 0.6, 14.2 ± 0.6
C#CC#CN(C)C(N)(O)O → C#CC#CN(C)C(N)=O.O: 33.2 ± 0.7, -11.4 ± 0.7